Computed reactions, easiest found (gas phase, no zero-point energy; products apart, ions in contact)

reaction, reaction energy, barrier (kcal/mol)
C/C(=N\C1ON1C)C(=O)F >> C=NO/C=N\C(C)C(=O)F  -16.1 ± 0.7  38.2 ± 0.7
C/C(=N\C1ON1C)C(=O)F >> CC(/N=C\[N+](C)=O)=C(\[O-])F  -11.3 ± 0.7  41.1 ± 0.7
C/C(=N\C1ON1C)C(=O)F >> CNC(=O)/N=C(\C)C(=O)F  -71.2 ± 0.7  42.4 ± 2.1
C/C(=N\C1ON1C)C(=O)F >> C=NC(O)/N=C(\C)C(=O)F  -43.0 ± 0.7  46.3 ± 0.7
CC(O)(O)C(C)(C)F >> CC(=O)C(C)(C)F.O  8.9 ± 0.6  45.9 ± 0.6
CC(O)(O)C(C)(C)F >> C=C(C)C(C)(O)O.F  18.5 ± 0.6  56.3 ± 0.6
CC(O)(O)C(C)(C)F >> C=C(O)C(C)(C)F.O  20.6 ± 0.6  71.1 ± 0.6
CC(O)(O)C(C)(C)F >> C.CC(C)(F)C(=O)O  0.2 ± 0.6  82.6 ± 0.6
C=C(C)C1=NOC=CC1 >> C=C(C)C#N.C=CC=O  -18.6 ± 0.6  24.4 ± 0.8
C=C(C)C1=NOC=CC1 >> C=C(C)C1=CC=C[OH+][N-]1  50.0 ± 0.6  55.3 ± 0.6
C=C(C)C1=NOC=CC1 >> C=C(C)C(=N)/C=C\C=O  -26.3 ± 0.6  57.3 ± 0.6
C=C(C)C1=NOC=CC1 >> C=C(C)[C@@H]1C=C[C@@H]2ON21  17.6 ± 0.6  74.3 ± 0.6
C=C(C)C1=NOC=CC1 >> C#C.C=C(C)C(=C)N=O  66.3 ± 0.6  81.8 ± 0.7
C=C(C)C1=NOC=CC1 >> C=C1CC2CCC1=NO2  43.7 ± 0.6  111.1 ± 0.6
CC(C)(O)N=C=CO >> CC(C)=O.N#CCO  -17.1 ± 0.6  22.3 ± 0.6
CC(C)(O)N=C=CO >> C=C(C)O.N#CCO  -6.1 ± 0.6  38.0 ± 0.6
CC(C)(O)N=C=CO >> CC(C)=O.N=C=CO  12.1 ± 0.6  49.0 ± 0.6
CC(C)(O)N=C=CO >> C=O.[C-]#[N+]C(C)(C)O  7.5 ± 0.6  68.5 ± 0.6
C=COC(=C=C=N)CCN >> N=C(C#CCCN)CC=O  -19.9 ± 0.7  31.0 ± 0.7
C=COC(=C=C=N)CCN >> C=COC(=C)C=C=N.C=N  13.4 ± 0.7  47.8 ± 0.7
C=COC(=C=C=N)CCN >> C#C.N=C=CC(=O)CCN  7.0 ± 0.7  53.7 ± 0.7
C=COC(=C=C=N)CCN >> C=CO/C(=C/C#N)CCN  -36.2 ± 0.7  75.5 ± 0.7
NC(N)=C(F)C#CCCl >> C=C=C=C(F)C(N)=[NH2+].[Cl-]  10.4 ± 0.6  24.6 ± 0.6
NC(N)=C(F)C#CCCl >> N=C(N)C(F)=C=CCCl  -4.3 ± 0.6  40.8 ± 0.6
NC(N)=C(F)C#CCCl >> N=C([NH3+])C(F)=C=[C-]CCl  39.3 ± 0.6  53.8 ± 0.6
NC(N)=C(F)C#CCCl >> NC(N)C(F)=C=C=CCl  20.8 ± 0.6  79.2 ± 0.6